Computed reactions, easiest found (gas phase, electronic energies; products apart; closed-shell steps only; from a machine-learned potential)

Start: CC(C)C(C)C(C)(C)C(=N)N

| product | reaction energy (kcal/mol) | barrier (kcal/mol) |
|---|---|---|
| CC(C)C(C)C(C)(C)C#N.N | 9 ± 1 | 66 ± 1 |
| C=CC(C)(C)C(=N)N.CCC | 21 ± 1 | 110 ± 1 |

Start: C=CC/C(=N/O)[N+](=O)[O-]

| product | reaction energy (kcal/mol) | barrier (kcal/mol) |
|---|---|---|
| C=CC/C(=N/O)ON=O | -6 ± 1 | 47 ± 1 |
| C=CCC#N.O=[N+]([O-])O | -8 ± 1 | 56 ± 2 |
| C=CC=C=NO.O=NO | 26 ± 1 | 56 ± 1 |
| C=C[C@@H]1[C@@H]([N+](=O)[O-])N1O | 19 ± 1 | 68 ± 1 |

Start: C=C(C)N(C)C(Br)CF

| product | reaction energy (kcal/mol) | barrier (kcal/mol) |
|---|---|---|
| Br.C=C(C)N(C)/C=C/F | 23 ± 1 | 32 ± 1 |
| CN=C(C)C.F/C=C/Br | 23 ± 1 | 63 ± 1 |
| C=C(C)N(C)C(=C)Br.F | 12 ± 1 | 67 ± 1 |
| C=C(C)/N=C/CF.CBr | 17 ± 1 | 75 ± 1 |
| [CH-]=C(C)[NH+](C)C(Br)CF | 74 ± 1 | 76 ± 1 |

Start: O[C@@H]1NC[C@H](F)C1=S

| product | reaction energy (kcal/mol) | barrier (kcal/mol) |
|---|---|---|
| NCC(F)C(=S)C=O | 5 ± 1 | 42 ± 1 |
| FC1CN=CC1=S.O | 7 ± 1 | 58 ± 1 |
| F[C@H]1CN[C@H]2O[C@@]12S | 12 ± 1 | 58 ± 2 |
| F.N=CCC(=S)C=O | 12 ± 1 | 60 ± 1 |
| O[C@@H]1N2C[C@H](F)[C@]12S | 30 ± 1 | 67 ± 1 |
| F.OC1NC=CC1=S | -5 ± 1 | 68 ± 1 |

Start: C[C@@H]1CNN=C(CO)[C@H]1O

| product | reaction energy (kcal/mol) | barrier (kcal/mol) |
|---|---|---|
| CC1=CC(CO)=NNC1.O | 8 ± 1 | 69 ± 1 |
| C[C-]1C[NH2+]N=C(CO)C1O | 70 ± 1 | 74 ± 1 |
| C[C@@H]1CNN[C@@]2(CO)O[C@@H]12 | 21 ± 1 | 75 ± 1 |
| CCCN/N=C(\C=O)CO | 9 ± 1 | 93 ± 1 |
| CC(C=O)CN/N=C/CO | 16 ± 1 | 96 ± 1 |
| CC(C)/C(O)=C(/CO)N=N | 11 ± 1 | 96 ± 1 |

Start: C=C(C)[C@@]1(O)C[C@](C)(CC)S1

| product | reaction energy (kcal/mol) | barrier (kcal/mol) |
|---|---|---|
| C=C(C)C(=[OH+])CC(C)([S-])CC | 42 ± 2 | 50 ± 2 |
| C=C(C)C(O)=S.C=C(C)CC | 12 ± 1 | 54 ± 1 |
| C=C(C)C(O)(S)C/C(C)=C\C | 7 ± 1 | 57 ± 1 |
| C=C(CC)CC(O)(S)C(=C)C | 9 ± 1 | 58 ± 1 |
| CC[C@@]1(C)C[C@@]2(OC2(C)C)S1 | 6 ± 1 | 65 ± 1 |
| CCC(=S)C/C(O)=C(/C)CC | 1 ± 1 | 87 ± 1 |

Start: CC1=C=CNOC1C

| product | reaction energy (kcal/mol) | barrier (kcal/mol) |
|---|---|---|
| CC#CC=N.CC=O | -36 ± 1 | 13 ± 1 |

Start: C=N[C@@H]1SCO[C@H]1OC

| product | reaction energy (kcal/mol) | barrier (kcal/mol) |
|---|---|---|
| COC1C=NCSCO1 | 3 ± 1 | 57 ± 1 |
| C/N=C/C(OC)OC=S | 5 ± 1 | 62 ± 2 |
| C=N/C(=C\OC)SCO | 12 ± 1 | 69 ± 1 |

Start: CC[C@@H]1CCCO[C@H]1N

| product | reaction energy (kcal/mol) | barrier (kcal/mol) |
|---|---|---|
| CCC(C=N)CCCO | 12 ± 1 | 60 ± 1 |
| CCC(C=O)CCCN | 9 ± 1 | 76 ± 1 |
| CCC1=COCCC1.N | 17 ± 1 | 80 ± 1 |
| C=CC[C@@H](CC)[C@H](N)O | 16 ± 1 | 86 ± 1 |
| CCCC(CC)C(N)=O | -15 ± 1 | 92 ± 2 |
| CCCCCCOC=N | 11 ± 1 | 100 ± 1 |
| CC[C@@H]1C[C@@H](C)O[C@H]1N | 0 ± 1 | 104 ± 1 |

Start: NC1S[SiH2]C(F)=C1Br

| product | reaction energy (kcal/mol) | barrier (kcal/mol) |
|---|---|---|
| [NH2+]=C/C(Br)=C(/F)[SiH2][S-] | 20 ± 1 | 25 ± 1 |
| FC1=C(Br)C([S-])[NH2+][SiH2]1 | 33 ± 1 | 35 ± 1 |
| [NH3+]C1S[SiH]=C(F)[C-]1Br | 41 ± 1 | 51 ± 1 |
| NC1SC([SiH2]F)=C1Br | -18 ± 1 | 65 ± 1 |
| NC1(F)[SiH2]SC=C1Br | -3 ± 1 | 71 ± 2 |

Start: c1csc(C2=NNCC2)c1

| product | reaction energy (kcal/mol) | barrier (kcal/mol) |
|---|---|---|
| C1=C(c2cccs2)[N-][NH2+]C1 | 40 ± 1 | 60 ± 1 |
| c1csc(C2=[NH+][N-]CC2)c1 | 24 ± 1 | 66 ± 1 |
| C1=CS/C(=C2\CCN=N2)C1 | 20 ± 1 | 97 ± 1 |
| S=CC=C=CC1=NNCC1 | 49 ± 1 | 107 ± 1 |
| c1csc(C2CCN=N2)c1 | 8 ± 1 | 112 ± 2 |

Start: CC(C)C(C)(/C=C/N)SC=O

| product | reaction energy (kcal/mol) | barrier (kcal/mol) |
|---|---|---|
| C/C(=C/C(N)OC=S)C(C)C | 6 ± 1 | 29 ± 1 |
| C/C(=C/CN)SC=O.C=CC | 26 ± 1 | 62 ± 1 |
| CC(C)[C@@]1(C)C[C@H](N)C(=O)S1 | -25 ± 1 | 73 ± 1 |